Isomers, calculated energies in kJ/mol (gas phase, no zero-point energy; best shapes found; from a machine-learned potential, ±2 kJ/mol)

CNC(=O)CCN  0
C/N=C(/O)CCN  65
CN/C(O)=C/CN  94
CN/C(O)=C\CN  109
CNC1(O)CCN1  127